Lowest calculated barriers found (electronic energies, gas phase; products apart; from a machine-learned potential, ±2 kJ/mol)

Reactant: CC1(CC(O)Cl)CC1
Product: CC1(CC=O)CC1.Cl
Barrier: 135 kJ/mol
Reaction energy: 47 kJ/mol

Reactant: CC1(CC(O)Cl)CC1
Product: CC1(/C=C/O)CC1.Cl
Barrier: 191 kJ/mol
Reaction energy: 81 kJ/mol

Reactant: CC1(CC(O)Cl)CC1
Product: CC1(C(Cl)CO)CC1
Barrier: 302 kJ/mol
Reaction energy: 12 kJ/mol

Reactant: CC1(CC(O)Cl)CC1
Product: CC1(/C=C/Cl)CC1.O
Barrier: 320 kJ/mol
Reaction energy: 70 kJ/mol

Reactant: CCC#CC(=O)N=C=O
Product: CCC(=C=C=O)OC#N
Barrier: 197 kJ/mol
Reaction energy: 126 kJ/mol

Reactant: CCC#CC(=O)N=C=O
Product: CC=C=C=C(O)N=C=O
Barrier: 255 kJ/mol
Reaction energy: 92 kJ/mol

Reactant: CCC#CC(=O)N=C=O
Product: O=C1CCC#CC(O)=N1
Barrier: 484 kJ/mol
Reaction energy: 97 kJ/mol